O=S(=O)(Cl)COC(F)(F)F with 8 partners: lowest calculated barriers found (gas phase, no zero-point energy; reactants and products apart; closed-shell steps only)

hydrazine: Cl.NNS(=O)(=O)COC(F)(F)F, barrier 103 ± 4 kJ/mol, ΔE -49 ± 4 kJ/mol
dimethylamine: C[NH+](C)S(=O)([O-])=COC(F)(F)F.Cl, barrier 123 ± 4 kJ/mol, ΔE 91 ± 4 kJ/mol
ozone: O=S(=O)(Cl)C(OOO)OC(F)(F)F, barrier 126 ± 9 kJ/mol, ΔE -175 ± 4 kJ/mol
methylamine: CNS(=O)(=O)COC(F)(F)F.Cl, barrier 145 ± 4 kJ/mol, ΔE -50 ± 4 kJ/mol
methanol: COS(=O)(=O)COC(F)(F)F.Cl, barrier 149 ± 4 kJ/mol, ΔE -48 ± 4 kJ/mol
1-methoxybutadiene: C/C=C\[C@H](OC)[C@@H](OC(F)(F)F)S(=O)(=O)Cl, barrier 186 ± 5 kJ/mol, ΔE -80 ± 5 kJ/mol
acetic acid: CC(=O)OS(=O)(=O)COC(F)(F)F.Cl, barrier 203 ± 4 kJ/mol, ΔE 5 ± 4 kJ/mol
hydrogen cyanide: N#CS(=O)(O)(Cl)COC(F)(F)F, barrier 250 ± 4 kJ/mol, ΔE 203 ± 4 kJ/mol